Isomers by computed energy, eV (gas phase, electronic energies; best shapes found; machine-learned potential, ±0.03 eV)

| isomer | energy |
|---|---|
| C[C@H]1C/C(=C/N)[C@@H](C)CN1 | 0.00 |
| C/C=N/CC(C)/C(C)=C\N | 0.56 |
| C/C=N\CC(C)/C(C)=C\N | 0.73 |
| C=NC(C)C/C(=C/N)CC | 0.76 |
| C[C@H]1C[C@@]2(CN)[C@@H](C)CN12 | 1.50 |

---

| isomer | energy |
|---|---|
| N=NCN1NC/C(=N/O)C1=O | 0.00 |
| N=NCN1NCC(N=O)C1=O | 0.51 |
| [NH-]N/C=[N+]1\NCC(N=O)C1=O | 1.20 |